[1,5] hydrogen shift: 7 computed examples (electronic energies, gas phase; closed-shell steps only; machine-learned potential, ±2 kJ/mol)

reaction energy in kJ/mol
C=C1N=C(C=O)CC1O | CC1=NC(C=O)=CC1O | 12
CC1=C(S)N=NC1 | CC1C=NN=C1S | -16
C/C(Cl)=C1\C(=O)OC1C | C=C(Cl)C1=C(O)OC1C | 115
CC1=CC2CN=C1C2 | CC1=C2CC(C=N2)C1 | -8
C=C/C(F)=C(/C)O | C/C=C(/F)C(C)=O | -46
C=C(CBr)/N=N/C | C=N/N=C(\C)CBr | -33
C#C/C(CC)=C1/CS1 | C=C=C(CC)C1=CS1 | 88